Calculated reactions, lowest barriers found (electronic energies, gas phase; relative to separate molecules; products in contact; closed-shell steps only; machine-learned potential)

CNC12N=C1N2.OC1CN=C1F

| product | barrier (kJ/mol) | reaction energy (kJ/mol) | kind |
|---|---|---|---|
| CN[C@@]12N=C1N2[C@]1(F)NC[C@H]1O | 95 ± 4 | -96 ± 4 | addition |

CC[C@@]1(C(=O)CBr)C[C@H]1F

| product | barrier (kJ/mol) | reaction energy (kJ/mol) | kind |
|---|---|---|---|
| C/C=C(/C(=O)CBr)C(C)F | 294 ± 9 | -44 ± 3 |  |

C#CCCC(=O)SCc1ccc(N)cc1

| product | barrier (kJ/mol) | reaction energy (kJ/mol) | kind |
|---|---|---|---|
| C#CCC[C@@]12O[C@H]3C=C(CS1)[C@@H]2C=C3N | 266 ± 5 | 208 ± 5 |  |

C=[O+]CC(F)(F)F

| product | barrier (kJ/mol) | reaction energy (kJ/mol) | kind |
|---|---|---|---|
| FCOC[C+](F)F | 85 ± 2 | 80 ± 2 | [1,4] shift of a group |
| C=[O+]C(F)(F)CF | 203 ± 2 | 28 ± 2 |  |
| C=[O+]C=C(F)F.F | 312 ± 2 | 97 ± 2 | loss of hydrogen fluoride |
| F.O=CC[C+](F)F | 420 ± 2 | 32 ± 2 | loss of hydrogen fluoride |